Easiest reactions found, calculated (gas phase, no zero-point energy; reactants and products apart; closed-shell steps only)

C[C@]12CC[C@@]1(N)NN2

| product | barrier (kcal/mol) | reaction energy (kcal/mol) | kind |
|---|---|---|---|
| CC(=N)CCC(=N)N | 38.0 ± 2.1 | -51.1 ± 0.6 |  |
| CC12CCC1=NN2.N | 68.6 ± 0.6 | 35.0 ± 0.6 | loss of ammonia |
| CC1=CCC1(N)NN | 68.6 ± 0.6 | -0.4 ± 0.6 |  |
| C=C1CCC1(N)NN | 71.0 ± 0.6 | -1.3 ± 0.6 |  |
| CCC1(N)NN=C1C | 88.4 ± 0.6 | -14.0 ± 0.6 |  |
| CC1(NN)CCC1=N | 90.2 ± 0.6 | -9.6 ± 0.6 |  |

COCC(C)(OO)C(C)(C)N

| product | barrier (kcal/mol) | reaction energy (kcal/mol) | kind |
|---|---|---|---|
| CC(C)=N.COCC(C)=O.O | 39.9 ± 2.1 | -41.1 ± 0.8 |  |
| CO/C=C(\C)C(C)(C)N.OO | 65.7 ± 0.8 | 19.0 ± 0.8 |  |

C/C(F)=C1/CS1.CC1=NC1(C)O

| product | barrier (kcal/mol) | reaction energy (kcal/mol) | kind |
|---|---|---|---|
| C=C(F)[C@]1(N2[C@H](C)[C@@]2(C)O)CS1 | 34.9 ± 0.9 | -27.2 ± 0.8 | addition |
| CC1=N[C@]1(C)O[C@@](C)(F)[C@@H]1CS1 | 48.2 ± 0.8 | -31.6 ± 0.8 | addition |
| C[C@@]1(C/C(F)=C2/CS2)N[C@]1(C)O | 72.6 ± 0.8 | -24.3 ± 0.8 | addition |

COCCC(=N)OCS(C)=O

| product | barrier (kcal/mol) | reaction energy (kcal/mol) | kind |
|---|---|---|---|
| C=O.COCCC#N.CSO | 31.2 ± 0.8 | 22.4 ± 0.8 |  |
| [CH2-][S+]1COC(N)(CCOC)O1 | 48.7 ± 0.8 | 18.5 ± 0.8 |  |
| [CH2-][S+](O)COC(=N)CCOC | 52.6 ± 0.8 | 29.1 ± 0.8 | [1,3] hydrogen shift |

CS(=O)(=O)COC(=N)CC(=O)O

| product | barrier (kcal/mol) | reaction energy (kcal/mol) | kind |
|---|---|---|---|
| CS(=O)([O-])=COC(=[NH2+])CC(=O)O | 35.8 ± 0.8 | 35.1 ± 0.8 | [1,4] hydrogen shift |
| CS(=O)(=O)CO.N#CCC(=O)O | 57.6 ± 0.8 | 10.8 ± 0.8 |  |
| C=S1(=O)COC(N)(CC(=O)O)O1 | 58.1 ± 0.8 | 41.2 ± 0.8 |  |
| CS(=O)(O)=COC(=N)CC(=O)O | 66.1 ± 0.8 | 48.0 ± 0.8 | [1,3] hydrogen shift |
| C=S(=O)(O)COC(=N)CC(=O)O | 68.6 ± 0.8 | 47.0 ± 0.8 | [1,3] hydrogen shift |

CC1=N/C(=C\O)C1Br

| product | barrier (kcal/mol) | reaction energy (kcal/mol) | kind |
|---|---|---|---|
| CC1=[NH+]/C(=C\[O-])C1Br | 37.9 ± 0.6 | 24.4 ± 0.6 | [1,4] hydrogen shift |
| C/C(=C\Br)N=C=CO | 43.5 ± 0.6 | 14.8 ± 0.6 | ring opening |
| CC1=NC(C(O)Br)=C1 | 51.5 ± 2.1 | 30.2 ± 0.6 | [1,3] shift of a group |
| CC1=NC(CO)=C1Br | 80.5 ± 0.6 | 33.3 ± 0.6 | [1,3] hydrogen shift |
| C/C(=C\O)C(Br)C#N | 85.4 ± 0.6 | -20.5 ± 0.6 |  |

C[Si](C)(C)COC(=N)CS(C)(=O)=O

| product | barrier (kcal/mol) | reaction energy (kcal/mol) | kind |
|---|---|---|---|
| C[Si](C)(C)COC(=N)C=S(C)(=O)O | 63.8 ± 0.9 | 40.7 ± 0.9 | [1,3] hydrogen shift |

C/C(S)=N\CC#CO

| product | barrier (kcal/mol) | reaction energy (kcal/mol) | kind |
|---|---|---|---|
| CC(=S)NCC#CO | 26.9 ± 0.6 | -13.6 ± 0.6 | [1,3] hydrogen shift |
| C/C(S)=[NH+]\CC#C[O-] | 37.8 ± 0.7 | 13.9 ± 0.6 | [1,5] hydrogen shift |
| C/C(S)=N\CC=C=O | 62.2 ± 0.6 | -31.0 ± 0.6 |  |

COCC(=N)OC

| product | barrier (kcal/mol) | reaction energy (kcal/mol) | kind |
|---|---|---|---|
| CNC(=O)COC | 57.8 ± 0.5 | -17.6 ± 0.5 | [1,3] shift of a group |
| C=C(N)OC.C=O | 65.2 ± 0.5 | 19.9 ± 0.5 | loss of formaldehyde |
| CO.COCC#N | 67.3 ± 0.5 | 16.3 ± 0.5 | loss of methanol |
| CO/C=C(/N)OC | 89.3 ± 0.5 | 18.4 ± 0.5 | [1,3] hydrogen shift |

COC(=N)CP(C)C

| product | barrier (kcal/mol) | reaction energy (kcal/mol) | kind |
|---|---|---|---|
| C=C(N)OC.C=PC | 50.9 ± 0.6 | 42.6 ± 0.6 |  |
| CO.CP(C)CC#N | 65.3 ± 0.6 | 11.6 ± 0.6 | loss of methanol |
| CO/C(N)=C/P(C)C | 66.0 ± 0.6 | 7.3 ± 0.6 | [1,3] hydrogen shift |
| CO.CP(C)C=C=N | 80.3 ± 0.6 | 36.8 ± 0.6 | loss of methanol |

COC(=N)CC1CC1

| product | barrier (kcal/mol) | reaction energy (kcal/mol) | kind |
|---|---|---|---|
| CNC(=O)CC1CC1 | 57.7 ± 0.6 | -16.0 ± 0.6 | [1,3] shift of a group |
| CO.N#CCC1CC1 | 65.3 ± 0.6 | 13.1 ± 0.6 | loss of methanol |
| CC1CC1.COC#N | 107.0 ± 0.6 | 29.1 ± 0.6 |  |
| CO/N=C\CC1CC1 | 130.4 ± 0.6 | 40.6 ± 0.6 |  |

OC(S)CF

| product | barrier (kcal/mol) | reaction energy (kcal/mol) | kind |
|---|---|---|---|
| FCC=S.O | 40.3 ± 0.3 | 14.9 ± 0.3 | loss of water |
| O=CCF.S | 51.3 ± 0.4 | 14.2 ± 0.3 | loss of hydrogen sulfide |
| OC(F)CS | 59.6 ± 0.4 | -11.1 ± 0.3 |  |
| C=C(O)S.F | 67.8 ± 0.4 | 8.9 ± 0.4 | loss of hydrogen fluoride |
| OCC(F)S | 77.1 ± 0.4 | -0.7 ± 0.3 |  |